Computed activation energies (gas phase, no zero-point energy; relative to separate molecules; closed-shell steps only; machine-learned potential)

{"reactant": "C#CC1=NCNCO1", "reactions_kj_mol": [{"product": "C#CC(=O)N=C.C=N", "barrier": 144, "error": 2, "type": "retro-[4+2] cycloaddition"}, {"product": "C#CC(=O)NCN=C", "barrier": 203, "error": 2}, {"product": "C=C=C=NCNC=O", "barrier": 308, "error": 2}, {"product": "C1=C=NCNCOC=1", "barrier": 327, "error": 2, "type": "[1,3] shift of a group"}]}

* * *

{"reactant": "COC1=C(Cl)SC(=N)C1", "reactions_kj_mol": [{"product": "CO[C@H]1[C@H]2C(=N)S[C@@]12Cl", "barrier": 279, "error": 3}, {"product": "CO/C(=C/C=N)C(=S)Cl", "barrier": 280, "error": 3}, {"product": "C=C(OC)C(=S)Cl.[C-]#[NH+]", "barrier": 334, "error": 3, "type": "retro-[4+1] cycloaddition"}, {"product": "C[OH+]c1cc([NH-])sc1Cl", "barrier": 344, "error": 3, "type": "[1,3] hydrogen shift"}, {"product": "CO/C(C)=C(\\Cl)SC#N", "barrier": 412, "error": 3}]}

* * *

{"reactant": "C/C=N/C(O)Cl.C=C1CON1S", "reactions_kj_mol": [{"product": "C/C=N/C=O.CC1=[N+](S)OC1.[Cl-]", "barrier": 112, "error": 4, "type": "loss of chloride"}]}

* * *

{"reactant": "C=C=C(Br)CN.C=NN=C1CC1", "reactions_kj_mol": [{"product": "C#CC(Br)(CN)C1(NN=C)CC1", "barrier": 124, "error": 4, "type": "addition"}]}

* * *

{"reactant": "CC1C(=O)OCON1C", "reactions_kj_mol": [{"product": "C=NC(C)C(=O)OCO", "barrier": 242, "error": 3}, {"product": "CNC(C)C(=O)OC=O", "barrier": 256, "error": 9}, {"product": "C/N=C(\\C)C(=O)OCO", "barrier": 264, "error": 3}, {"product": "CC1C(=O)O[CH-]O[NH+]1C", "barrier": 283, "error": 3, "type": "hydrogen shift"}, {"product": "C=NOCO/C(O)=C/C", "barrier": 296, "error": 3}, {"product": "CC(C=O)N(C)OC=O", "barrier": 302, "error": 3}, {"product": "CC1=C(O)OCON1C", "barrier": 317, "error": 3, "type": "[1,3] hydrogen shift"}]}

* * *

{"reactant": "C#CP/C=C\\F.CCPCCN", "reactions_kj_mol": [{"product": "C#CPCC(F)NCCPCC", "barrier": 174, "error": 4, "type": "addition"}]}